Easiest reactions found, calculated (gas phase, no zero-point energy; reactants and products apart; closed-shell steps only; from a machine-learned potential)

Reactant: CC1=CN=CC(S)C1
Product: C[C@@H]1C=N[C@H]2S[C@H]2C1
Reaction energy: 0 ± 2 kJ/mol
Barrier: 143 ± 2 kJ/mol

Reactant: CC1=CN=CC(S)C1
Product: CC1(S)C=NC=CC1
Reaction energy: 5 ± 2 kJ/mol
Barrier: 161 ± 2 kJ/mol

Reactant: CC1=CN=CC(S)C1
Product: CC1C=NC=C(S)C1
Reaction energy: 2 ± 2 kJ/mol
Barrier: 187 ± 2 kJ/mol

Reactant: CC1=CN=CC(S)C1
Product: CC1=CC(S)CN=C1
Reaction energy: 2 ± 2 kJ/mol
Barrier: 188 ± 2 kJ/mol

Reactant: CC1=CN=CC(S)C1
Product: C[C@@]12C=NC[C@@H](C1)S2
Reaction energy: 21 ± 2 kJ/mol
Barrier: 204 ± 9 kJ/mol

Reactant: CC1=CN=CC(S)C1
Product: CC1=CN[C@@H]2S[C@@H]2C1
Reaction energy: -5 ± 2 kJ/mol
Barrier: 234 ± 2 kJ/mol

Reactant: CC1=CN=CC(S)C1
Product: C[C@@]12CN=C[C@@H](C1)S2
Reaction energy: 19 ± 2 kJ/mol
Barrier: 241 ± 9 kJ/mol

Reactant: CC1=CN=CC(S)C1
Product: C=C1C=NCC(S)C1
Reaction energy: 6 ± 2 kJ/mol
Barrier: 280 ± 2 kJ/mol

* * *

Reactant: C=CC(OC)(SC)SP
Product: C/C=C(\OC)SP.C=S
Reaction energy: 104 ± 3 kJ/mol
Barrier: 176 ± 3 kJ/mol

Reactant: C=CC(OC)(SC)SP
Product: C=CC(=S)OC.CSP
Reaction energy: 20 ± 3 kJ/mol
Barrier: 184 ± 3 kJ/mol

Reactant: C=CC(OC)(SC)SP
Product: C/C=C(/OC)SP.C=S
Reaction energy: 103 ± 3 kJ/mol
Barrier: 184 ± 3 kJ/mol

Reactant: C=CC(OC)(SC)SP
Product: C/C=C(/SC)SP.C=O
Reaction energy: 35 ± 3 kJ/mol
Barrier: 202 ± 3 kJ/mol

Reactant: C=CC(OC)(SC)SP
Product: COC1(SC)CCPS1
Reaction energy: -108 ± 3 kJ/mol
Barrier: 228 ± 3 kJ/mol

Reactant: C=CC(OC)(SC)SP
Product: C=C=C(OC)SP.CS
Reaction energy: 154 ± 3 kJ/mol
Barrier: 273 ± 9 kJ/mol

* * *

Reactant: CC(=S)C(C)(S)COC=S
Product: C[C@@]1(S)S[C@@]1(C)COC=S
Reaction energy: -3 ± 3 kJ/mol
Barrier: 147 ± 3 kJ/mol

Reactant: CC(=S)C(C)(S)COC=S
Product: CC(=S)[C@@]1(C)CO[C@H](S)S1
Reaction energy: -26 ± 3 kJ/mol
Barrier: 161 ± 3 kJ/mol

Reactant: CC(=S)C(C)(S)COC=S
Product: C=C1SSCOCC1(C)S
Reaction energy: -17 ± 3 kJ/mol
Barrier: 184 ± 3 kJ/mol

Reactant: CC(=S)C(C)(S)COC=S
Product: CC(=S)C(C)(CO)SC=S
Reaction energy: 8 ± 3 kJ/mol
Barrier: 228 ± 3 kJ/mol

Reactant: CC(=S)C(C)(S)COC=S
Product: C=C(S)C(C)(S)COC=S
Reaction energy: 15 ± 3 kJ/mol
Barrier: 252 ± 3 kJ/mol

Reactant: CC(=S)C(C)(S)COC=S
Product: CC(=S)/C(C)=C\OC=S.S
Reaction energy: 73 ± 3 kJ/mol
Barrier: 287 ± 3 kJ/mol

Reactant: CC(=S)C(C)(S)COC=S
Product: CC(=S)[C@@]1(S)CO[C@H](S)C1
Reaction energy: -21 ± 3 kJ/mol
Barrier: 309 ± 3 kJ/mol

Reactant: CC(=S)C(C)(S)COC=S
Product: CC(=S)CC(C)(S)OC=S
Reaction energy: 4 ± 3 kJ/mol
Barrier: 320 ± 3 kJ/mol

* * *

Reactant: C[C@@](C#N)(ON)[C@]1(C)O[C@@H]1F
Product: CC(=C=N)[C@]1(C)O[C@@H]1F.N=O
Reaction energy: 197 ± 3 kJ/mol
Barrier: 222 ± 3 kJ/mol

* * *

Reactant: C=C/N=N/S.OC1=NO[C]1
Product: OC1=NO[C@@]12C[C@H]2/N=N/S
Reaction energy: -285 ± 3 kJ/mol
Barrier: -11 ± 3 kJ/mol

Reactant: C=C/N=N/S.OC1=NO[C]1
Product: C=CN/[N+](S)=C1/ON=C1[O-]
Reaction energy: -253 ± 3 kJ/mol
Barrier: 41 ± 3 kJ/mol

* * *

Reactant: NP/C(F)=C\OC(F)[SiH3]
Product: NP1[C@@H](F)[C@@H]1O[C@@H](F)[SiH3]
Reaction energy: 6 ± 3 kJ/mol
Barrier: 215 ± 3 kJ/mol

Reactant: NP/C(F)=C\OC(F)[SiH3]
Product: FCO/C=C(/F)PN[SiH3]
Reaction energy: -82 ± 3 kJ/mol
Barrier: 239 ± 3 kJ/mol

Reactant: NP/C(F)=C\OC(F)[SiH3]
Product: F.NP/C(F)=C\OC=[SiH2]
Reaction energy: 144 ± 3 kJ/mol
Barrier: 269 ± 3 kJ/mol

Reactant: NP/C(F)=C\OC(F)[SiH3]
Product: F.NP=C=COC(F)[SiH3]
Reaction energy: 50 ± 3 kJ/mol
Barrier: 275 ± 3 kJ/mol